Loss of hydrogen bromide: 10 computed examples (electronic energies, gas phase; products apart; closed-shell steps only; ±0.6 kcal/mol)

reaction energy in kcal/mol
C/C=C(Br)/C(C)=N/N>>Br.CC=C=C(C)N=N  37
CC(C)(Br)/C=C/CS>>Br.C=C(C)/C=C/CS  19
COC(CBr)C(N)N>>Br.C=C(OC)C(N)N  17
CC/C=C(/S)Br>>Br.CCC=C=S  19
C=C(Br)C(=O)C(C)(C)C>>Br.C=C1CC(C)(C)C1=O  16
C=C(Br)C(=O)C(C)(C)C>>Br.C#CC(=O)C(C)(C)C  30
C=C(SC)SC(C)Br>>Br.C=CSC(=C)SC  22
CSCCC(C)(S)Br>>Br.C=C(S)CCSC  20
CSCCC(C)(S)Br>>Br.CSCCC(C)=S  15
CC[C@]1(C=N)OC[C@]1(F)Br>>Br.CCC1(C=N)OC=C1F  29